Lowest calculated barriers found (gas phase, no zero-point energy; products apart; closed-shell steps only; from a machine-learned potential, ±0.6 kcal/mol)

Reactions of C=C(CC)C(Cl)C(C)C
* C=C(C=C(C)C)CC.Cl, barrier 56.2 kcal/mol   reaction energy 17.5 kcal/mol  (loss of hydrogen chloride)
* C=CC.CC/C(C)=C/Cl, barrier 66.0 kcal/mol   reaction energy 25.3 kcal/mol  (loss of propene)
* C=C(CC)CCl.C=CC, barrier 109.6 kcal/mol   reaction energy 26.8 kcal/mol  (loss of propene)

* * *

Reactions of C/C=N\C=C(\C)N
* C=C/N=C\C(C)N, barrier 53.2 kcal/mol   reaction energy 14.3 kcal/mol  ([1,5] hydrogen shift)